Lowest calculated barriers found (gas phase, electronic energies)

reaction, barrier, reaction energy (kcal/mol)
C=C1C(=O)CCN1CC>>C/C=[N+]1/CCC([O-])=C1C,48.4 ± 0.6,12.2 ± 0.6
C=C1C(=O)CCN1CC>>CC[N+]1=CCC([O-])=C1C,82.3 ± 0.6,15.8 ± 0.7
C=C1C(=O)CCN1CC>>C=CN(CC)CC=C=O,84.5 ± 0.6,27.4 ± 0.6
C=C1C(=O)CCN1CC>>C=CN(CC)C(=C)C=O,89.0 ± 2.1,23.9 ± 0.6
C=C1C(=O)CCN1CC>>OC1=C2CCCN2CC1,97.9 ± 0.8,4.4 ± 0.6